Isomers, calculated energies in kcal/mol (electronic energies, gas phase; best shapes found; ±0.6 kcal/mol)

CC1=C(C)C(=S)NN[SiH2]1  0
CC1=C(C)C(S)=NN[SiH2]1  1
CC1=C(S)N=N[SiH2]C1C  25
C[C@H]1[C@]2(C)[SiH2]N=N[C@]12S  29
CC1=[SiH]NNC(S)=C1C  37

---

CSCC(=S)C(C)CO  0
CSC/C(S)=C(/C)CO  1
CSC[C@@]1(S)OC[C@@H]1C  9

---

C/C=C/C(C)NO  0
C=CC(CC)NO  4
CC[C@@H]1[C@@H](C)N1O  9

---

NC1CCCC(=O)C1  0
NC1CCC=C(O)C1  10
CC(=O)CCCC=N  14
CCCC(=O)CC=N  16
C=C(N)CCCC=O  20
O[C@@]12CCC[C@@H](C1)N2  23
C=C(O)CCCC=N  25
CCCC(N)C=C=O  26
C=CC(N)CC(=C)O  29